Lowest calculated barriers found (gas phase, electronic energies; products apart; machine-learned potential, ±0.5 kcal/mol)

Reactant: O=C(O)NC(F)F
Product: NC(F)F.O=C=O
Reaction energy: -1 kcal/mol
Barrier: 49 kcal/mol

Reactant: O=C(O)NC(F)F
Product: OC(O)=NC(F)F
Reaction energy: 18 kcal/mol
Barrier: 52 kcal/mol

Reactant: O=C(O)NC(F)F
Product: O.O=C=NC(F)F
Reaction energy: 25 kcal/mol
Barrier: 59 kcal/mol

Reactant: O=C(O)NC(F)F
Product: F.O=C(O)/N=C/F
Reaction energy: 25 kcal/mol
Barrier: 61 kcal/mol

Reactant: O=C(O)NC(F)F
Product: F.O=C(O)/N=C\F
Reaction energy: 25 kcal/mol
Barrier: 62 kcal/mol

Reactant: O=C(O)NC(F)F
Product: N=CF.O=C(O)F
Reaction energy: 26 kcal/mol
Barrier: 65 kcal/mol

Reactant: O=C(O)NC(F)F
Product: N=C(O)OC(F)F
Reaction energy: 24 kcal/mol
Barrier: 86 kcal/mol